Lowest calculated barriers found (gas phase, electronic energies; products apart, ions in contact; closed-shell steps only)

product, barrier, reaction energy (kcal/mol)

# CSC(C)(C)SC(C)C
C=C(C)SC.CC(C)S	61.0 ± 2.1	+20.1 ± 0.6
C=S.CC(C)SC(C)C	64.9 ± 2.1	+26.8 ± 0.6
CC(C)=S.CSC(C)C	74.8 ± 2.1	+17.4 ± 0.6
CSSC(C)(C)C(C)C	77.1 ± 0.6	-7.1 ± 0.6
# COB1OCBCCS1
COB1OBCCCS1	34.3 ± 0.6	-45.3 ± 0.6
C=CBCOB(S)OC	60.2 ± 0.6	+7.9 ± 0.6
COBOCBCC=S	63.5 ± 0.6	+34.7 ± 0.6
# CC[C@](Cl)(CN)[C@@H](C)CS
CC/C(=C\N)C(C)CS.Cl	47.8 ± 0.7	+13.7 ± 0.7
CC/C(CN)=C(\C)CS.Cl	49.4 ± 0.7	+17.3 ± 0.7
C/C=C(\CN)C(C)CS.Cl	50.9 ± 0.7	+18.2 ± 0.7
C=S.CCC(Cl)(CC)CN	79.9 ± 0.7	+24.3 ± 0.7
C=N.CC[C@@H](Cl)[C@@H](C)CS	106.6 ± 0.7	+20.5 ± 0.7
C=CCS.CCC(Cl)CN	107.7 ± 0.7	+22.5 ± 0.7
# NS[C@]1(Br)C[C@@](F)(S)[C@H]1Br
N/[S+]=C1\C[C@@](F)(S)[C@H]1Br.[Br-]	39.6 ± 0.7	+33.0 ± 0.7
N[S+](Br)[C-]1CC(F)(S)C1Br	49.3 ± 0.7	+24.8 ± 0.7
F.NS[C@]1(Br)CC(=S)[C@H]1Br	49.6 ± 0.7	+12.5 ± 0.7
F.NSC1(Br)CC(S)=C1Br	62.1 ± 0.7	+13.2 ± 0.7
F.NS[C@]1(Br)C=C(S)[C@H]1Br	65.0 ± 0.7	+14.4 ± 0.7
NSC(Br)(CBr)CC(F)=S	71.0 ± 0.7	-7.4 ± 0.7
C[C@@](Br)(SN)[C@H](Br)C(F)=S	73.6 ± 0.7	-4.9 ± 0.7
# CCC(CC)N(C)N
C=NN.CCCCC	68.1 ± 2.1	+9.2 ± 0.6
CC/C=N/C.CCN	110.1 ± 0.6	-3.8 ± 0.6
# CC/C(C)=C\CBr
Br.C=C/C(C)=C/C	36.6 ± 0.5	+17.3 ± 0.5
Br.C=CC(=C)CC	46.8 ± 0.5	+19.2 ± 0.5
Br.C=C=C(C)CC	53.5 ± 2.1	+31.5 ± 0.6
# CC1C(=O)N(C)OC([SiH3])=C1Br
C/C=C(/Br)C(=O)[SiH3].CN=C=O	38.9 ± 2.2	-11.5 ± 0.8
C=NC(=O)C(C)/C(Br)=C(\O)[SiH3]	55.9 ± 2.2	-18.1 ± 0.8
CC1=C([O-])[NH+](C)OC([SiH3])=C1Br	70.1 ± 0.9	+27.9 ± 0.8
# C[Si](C)(C)C(O)CS
C[Si](C)(C)CC=O.S	56.1 ± 0.6	+4.6 ± 0.6
C[Si](C)(C)SCCO	66.0 ± 0.6	-16.9 ± 0.6
C[Si](C)(C)/C=C/S.O	66.1 ± 0.6	+7.8 ± 0.6
C=S.C[Si](C)(C)CO	79.5 ± 0.6	+31.3 ± 0.6
C[SiH](C)C.O=CCS	81.9 ± 0.6	+20.0 ± 0.6
C[Si](C)(C)C(O)C=S.[H][H]	82.8 ± 0.6	+30.0 ± 0.6
C=C[Si](C)(C)C.OS	82.8 ± 0.6	+33.9 ± 0.6
C[Si](C)(C)C(=O)CS.[H][H]	89.1 ± 0.6	+25.0 ± 0.6
CS.C[Si](C)(C)C=O	93.4 ± 0.6	+21.0 ± 0.6